Loss of ketene: 6 computed examples (electronic energies, gas phase; products apart; closed-shell steps only; machine-learned potential, ±0.03 eV)

(barrier, reaction energy; eV)
CC(=O)OC(N)C(=O)NCCC#N → C=C=O.N#CCCNC(=O)C(N)O: 3.14, 1.50
CC(=O)OC(N)C(=O)NC[SiH3] → C=C=O.NC(O)C(=O)NC[SiH3]: 3.21, 1.53
CO[Si@@H](C)C[C@@H](SC)C(C)=O → C=C=O.CO[SiH](C)CCSC: 3.99, 1.34
CC(=O)OCNC(=O)C(N)CN → C=C=O.NCC(N)C(=O)NCO: 3.55, 1.78
NCC(N)C(=O)NCC=O → C=C=O.N=C(O)C(N)CN: 3.90, 1.29
CC(=O)CCNC(=O)CN → C=C=O.CCNC(=O)CN: 3.88, 1.23